Computed reactant, transition state and product (electronic energies, gas phase; from a machine-learned potential, ±0.7 kcal/mol)

CSC(=O)CP(C)C.C[S-] → CSC([O-])(CP(C)C)SC (addition)

Reactant (Å):
C 0.089 0.113 -0.532
C 0.093 1.588 -0.354
O 1.025 2.256 0.033
S -1.482 2.352 -0.740
C -1.074 4.045 -0.298
P 1.721 -0.573 -1.075
C 2.562 -0.638 0.557
C 1.183 -2.328 -1.181
H -0.173 -0.370 0.442
H -0.684 -0.173 -1.249
H -1.989 4.627 -0.386
H -0.705 4.078 0.723
H -0.313 4.440 -0.966
H 3.491 -1.201 0.460
H 2.798 0.377 0.873
H 1.911 -1.112 1.294
H 2.066 -2.961 -1.291
H 0.557 -2.467 -2.064
H 0.628 -2.614 -0.281
C -2.364 -1.909 1.206
S -0.747 -2.007 2.047
H -2.270 -1.514 0.188
H -3.050 -1.252 1.745
H -2.833 -2.892 1.133

Transition state (Å), 8 kcal/mol above it:
C 0.004 -0.357 -0.699
C 0.047 1.054 -0.100
O 1.114 1.622 0.133
S -1.365 2.051 -0.756
C -1.027 3.533 0.198
P 1.658 -0.853 -1.352
C 2.565 -1.122 0.221
C 1.229 -2.616 -1.705
H -0.323 -1.074 0.052
H -0.704 -0.383 -1.533
H -1.755 4.292 -0.086
H -1.121 3.280 1.254
H -0.017 3.875 -0.010
H 3.484 -1.675 0.016
H 2.808 -0.149 0.643
H 1.958 -1.671 0.943
H 2.129 -3.162 -1.989
H 0.527 -2.666 -2.539
H 0.778 -3.104 -0.838
C -2.420 -0.267 1.659
S -0.860 0.555 2.086
H -2.749 0.073 0.673
H -3.203 -0.016 2.375
H -2.317 -1.355 1.638

Product (Å), at 4 kcal/mol:
C -0.036 -0.612 -0.068
C -0.082 0.784 0.572
O 1.024 1.309 0.901
S -1.110 1.856 -0.751
C -0.672 3.445 -0.037
P 1.339 -0.739 -1.291
C 2.737 -1.051 -0.138
C 1.031 -2.493 -1.797
H 0.129 -1.349 0.726
H -0.977 -0.852 -0.571
H -0.638 4.197 -0.824
H -1.381 3.745 0.734
H 0.318 3.312 0.405
H 3.644 -1.276 -0.702
H 2.875 -0.144 0.446
H 2.518 -1.881 0.539
H 1.874 -2.854 -2.389
H 0.136 -2.546 -2.417
H 0.900 -3.151 -0.934
C -2.753 -0.030 1.523
S -1.216 0.696 2.135
H -3.067 0.505 0.626
H -3.513 0.086 2.296
H -2.640 -1.091 1.300

Changing bonds at start, saddle and product (Å; atoms numbered as listed): C2–S21 4.40, 2.42, 1.93


COCCC(=O)SC.[OH-] → O.[CH2-]OCCC(=O)SC (hydrogen transfer between molecules)

Reactant (Å):
C 1.257 0.946 1.006
C 1.328 1.187 -0.483
O 2.082 0.596 -1.219
S 0.212 2.428 -1.066
C 0.589 2.321 -2.820
C 0.791 -0.473 1.290
O -0.523 -0.592 0.849
C -1.038 -1.907 1.088
H 0.577 1.655 1.477
H 2.263 1.092 1.404
H -0.063 3.028 -3.328
H 0.391 1.312 -3.170
H 1.630 2.571 -3.000
H 1.450 -1.185 0.775
H 0.865 -0.672 2.369
H -0.978 -2.128 2.160
H -0.432 -2.639 0.545
H -2.086 -1.980 0.765
O -3.710 -2.918 0.626
H -4.624 -3.035 0.349

Transition state (Å), 10 kcal/mol above it:
C 1.225 0.912 0.943
C 1.225 1.132 -0.546
O 2.001 0.603 -1.308
S -0.008 2.276 -1.112
C 0.357 2.207 -2.870
C 0.842 -0.527 1.285
O -0.487 -0.725 0.942
C -0.958 -2.070 1.277
H 0.526 1.593 1.428
H 2.237 1.121 1.295
H -0.321 2.898 -3.364
H 0.196 1.197 -3.237
H 1.388 2.496 -3.052
H 1.505 -1.220 0.747
H 1.001 -0.692 2.362
H -0.749 -2.215 2.356
H -0.294 -2.778 0.745
H -2.445 -2.258 0.975
O -3.555 -2.424 0.776
H -3.709 -1.919 -0.026

Product (Å), at 9 kcal/mol:
C 1.300 0.885 0.987
C 1.235 1.070 -0.505
O 2.014 0.570 -1.283
S -0.097 2.111 -1.048
C 0.171 1.978 -2.820
C 0.902 -0.544 1.360
O -0.417 -0.739 0.983
C -0.932 -2.071 1.337
H 0.630 1.586 1.485
H 2.330 1.082 1.293
H -0.563 2.620 -3.300
H 0.030 0.949 -3.133
H 1.177 2.299 -3.075
H 1.572 -1.254 0.855
H 1.031 -0.685 2.444
H -0.819 -2.159 2.437
H -0.215 -2.801 0.908
H -2.524 -2.107 0.683
O -3.466 -2.014 0.223
H -3.382 -1.166 -0.214

Bond lengths, start to saddle to product (Å; atoms in order): C8–H18 1.10, 1.53, 1.72; H18–O19 1.88, 1.14, 1.05


CSC(=O)COC(C)=O.[BH4-] → B.CC(=O)[O-].CSC(C)=O

Reactant (Å):
C 0.299 0.094 -0.243
C -0.696 -0.088 0.877
O -1.697 -0.760 0.798
S -0.247 0.782 2.357
C -1.686 0.326 3.335
O -0.207 -0.486 -1.442
C -1.194 0.186 -2.039
C -1.706 -0.574 -3.229
O -1.614 1.258 -1.674
H 0.513 1.152 -0.384
H 1.242 -0.407 -0.010
H -1.743 -0.754 3.438
H -2.593 0.695 2.867
H -1.553 0.784 4.313
H -2.357 0.067 -3.813
H -0.875 -0.933 -3.830
H -2.261 -1.442 -2.875
B 3.524 -0.029 0.333
H 4.713 -0.125 0.615
H 3.084 -1.139 0.011
H 3.361 0.751 -0.607
H 2.886 0.378 1.308

Transition state (Å), 25 kcal/mol above it:
C 0.807 -0.288 -0.351
C -0.135 -0.643 0.748
O -0.472 -1.768 1.014
S -0.733 0.796 1.624
C -1.731 -0.033 2.870
O -0.600 -0.213 -1.585
C -0.876 0.978 -2.013
C -1.951 0.987 -3.087
O -0.348 2.024 -1.650
H 1.091 0.736 -0.520
H 1.269 -1.093 -0.892
H -1.418 -1.073 2.905
H -2.787 0.020 2.616
H -1.557 0.448 3.828
H -2.349 1.990 -3.205
H -1.503 0.667 -4.028
H -2.743 0.283 -2.839
B 3.120 -0.849 0.944
H 3.508 -0.237 1.919
H 2.938 -2.033 1.130
H 3.729 -0.599 -0.076
H 1.934 -0.361 0.758

Product (Å), at -3 kcal/mol:
C 1.506 -0.412 -0.250
C 0.544 -1.015 0.722
O 0.222 -2.177 0.726
S -0.134 0.168 1.875
C -1.636 -0.738 2.269
O -1.789 -0.210 -0.884
C -1.532 0.603 -1.802
C -2.727 1.314 -2.455
O -0.397 0.923 -2.242
H 0.901 0.066 -1.047
H 2.160 -1.173 -0.664
H -1.394 -1.699 2.710
H -2.183 -0.861 1.336
H -2.201 -0.128 2.971
H -2.783 2.331 -2.064
H -2.582 1.385 -3.533
H -3.659 0.800 -2.230
B 3.652 0.030 1.084
H 3.445 1.096 1.572
H 3.385 -0.952 1.696
H 4.337 -0.042 0.114
H 2.056 0.433 0.207

Bond lengths, start to saddle to product (Å; atoms in order): C1–O6 1.43, 1.87, 3.36; B18–H22 1.23, 1.30, 1.86; C1–H22 3.03, 1.58, 1.11